Computed reactant, transition state and product (gas phase, electronic energies; ±0.8 kcal/mol)

C=C(C)O/C(=N\CCN)NO → C=C(C)O.NCCN=C=NO

Reactant (Å):
C 2.07 -0.19 -0.36
C 1.55 -1.18 0.37
C 2.23 -1.92 1.47
O 0.26 -1.66 0.20
C -0.53 -1.03 -0.72
N -1.25 -0.00 -0.54
C -1.21 0.70 0.72
C -0.82 2.16 0.53
N -1.83 2.89 -0.22
N -0.48 -1.65 -1.95
O -1.47 -1.19 -2.83
H 1.52 0.28 -1.16
H 3.08 0.12 -0.16
H 1.69 -1.79 2.40
H 3.25 -1.56 1.59
H 2.25 -2.98 1.24
H -0.52 0.24 1.43
H -2.21 0.66 1.15
H 0.12 2.20 -0.03
H -0.62 2.58 1.52
H -1.51 3.82 -0.45
H -2.67 3.00 0.34
H -0.55 -2.66 -1.87
H -1.88 -0.47 -2.31

Transition state (Å), 55.4 kcal/mol above it:
C 2.24 -0.75 -0.43
C 1.55 -1.69 0.25
C 2.19 -2.50 1.34
O 0.28 -1.99 0.04
C -0.98 -0.44 -1.02
N -0.96 0.66 -0.58
C -1.03 1.30 0.71
C -0.65 2.76 0.61
N -1.63 3.48 -0.19
N -1.03 -1.48 -1.78
O -2.13 -1.63 -2.64
H 1.78 -0.18 -1.23
H 3.28 -0.56 -0.20
H 1.64 -2.36 2.27
H 3.23 -2.22 1.50
H 2.14 -3.56 1.09
H -0.34 0.75 1.36
H -2.04 1.19 1.09
H 0.32 2.83 0.11
H -0.52 3.14 1.62
H -1.28 4.37 -0.48
H -2.47 3.65 0.35
H -0.38 -2.20 -1.26
H -2.74 -2.19 -2.16

Product (Å), at +13.9 kcal/mol:
C 1.49 -1.79 0.81
C 0.44 -2.61 0.90
C 0.31 -3.70 1.91
O -0.65 -2.57 0.08
C 0.08 0.68 -1.50
N 1.00 1.43 -1.27
C 0.98 2.36 -0.14
C -0.13 3.38 -0.31
N -1.41 2.70 -0.36
N -0.64 -0.31 -1.74
O -1.78 -0.01 -2.54
H 1.55 -1.03 0.04
H 2.31 -1.89 1.50
H -0.59 -3.54 2.52
H 1.18 -3.73 2.56
H 0.19 -4.66 1.41
H 1.95 2.86 -0.09
H 0.84 1.80 0.79
H 0.02 3.90 -1.26
H -0.04 4.12 0.49
H -2.12 3.26 -0.83
H -1.76 2.48 0.56
H -0.56 -1.83 -0.54
H -2.18 -0.88 -2.63

Bond lengths, start to saddle to product (Å; atoms in order): O4-C5 1.37, 2.25, 3.69; N10-H23 1.01, 1.10, 1.94; O4-H23 2.44, 1.47, 0.97